Calculated relative energies of isomers, eV (gas phase, no zero-point energy; best shapes found; from a machine-learned potential)

| isomer | energy |
|---|---|
| CC1(C)C=C(CSN)SN1O | 0.00 |
| CC(C)(CC(=S)CSN)N=O | 0.20 ± 0.03 |
| CC(C)(/C=C(\S)CSN)N=O | 0.42 ± 0.03 |

| isomer | energy |
|---|---|
| CNC1=NCCC1 | 0.00 |
| C/N=C1\CCCN1 | 0.14 ± 0.02 |
| CCCN=C=NC | 0.86 ± 0.02 |
| CN[C@@H]1[C@@H]2CCN12 | 2.29 ± 0.02 |

| isomer | energy |
|---|---|
| C/C=C1/CCOCC1=O | 0.00 |
| C=CC1=C(O)COCC1 | 0.28 ± 0.02 |
| C=CC(C=C)=C(O)CO | 0.77 ± 0.02 |
| OC12CC=C1CCOC2 | 0.89 ± 0.02 |

| isomer | energy |
|---|---|
| C=C[C@H](CC=O)OC/C=C/[C@@H]1CO1 | 0.00 |
| C=C/C(=C\CO)OC/C=C/C1CO1 | 0.26 ± 0.02 |
| C=C[C@@H](OC/C=C/[C@@H]1CO1)[C@H]1CO1 | 0.99 ± 0.02 |

| isomer | energy |
|---|---|
| CCC(=O)/C(O)=N/PC | 0.00 |
| C/C=C(O)\C(O)=N\PC | 0.51 ± 0.03 |
| CCC1(O)O/C1=N\PC | 1.39 ± 0.03 |

| isomer | energy |
|---|---|
| C[C@@H]1CCN[C@@]1(C)O[Si@H](C)N | 0.00 |
| C[C@@H]1CCNO[C@@]1(C)[Si@H](C)N | 3.06 ± 0.03 |
| C=C([C@H](C)CCNO)[Si@H](C)N | 3.56 ± 0.03 |
| CC1CC[NH+]([O-])C1(C)[SiH](C)N | 3.73 ± 0.03 |
| C[C@@H]1[CH-]C[NH2+]O[C@@]1(C)[Si@H](C)N | 6.14 ± 0.03 |